Addition: 15 computed examples (electronic energies, gas phase; relative to separate molecules; closed-shell steps only; ±0.7 kcal/mol)

barrier, reaction energy in kcal/mol
Br.NC(=O)c1ccccn1>>NC(=O)C1(Br)CC=CC=N1  47.3  15.2
FC1=NC1(F)Br.OCC1N=C1F>>FC1=N[C@@H]1CO[C@]1(F)N[C@@]1(F)Br  34.6  -27.9
Cl.N#Cc1ccccn1>>N#C[C@@H]1C=C[C@@H](Cl)C=N1  52.3  20.1
Fc1ccccn1.c1cc[nH]c1>>FC1(c2ccc[nH]2)C=CCC=N1  50.1  7.6
N#CCc1ccccn1.Oc1ccccc1>>N=C(Cc1ccccn1)Oc1ccccc1  53.8  -5.9
CS.Clc1ccccn1>>CSC1C=CCN=C1Cl  46.8  8.5
OCc1ccccn1.[SiH4]>>OCC1=CCC=CN1[SiH3]  53.3  -10.0
C=COC.OB(O)c1ccccn1>>CO/C=C\[C@@H]1C=C[C@@H](B(O)O)N=C1  65.6  17.4
C=C(C)c1ccccn1.S>>C=C(C)C1=CCC=CN1S  66.7  24.8
OB(O)c1ccccn1.[SiH4]>>OB(O)C1([SiH3])C=CCC=N1  44.6  3.6
C=CO.Sc1ccccn1>>O=CCC1C=NC(S)=CC1  47.8  2.8
CC(=O)Nc1ccccn1.Cl>>CC(=O)N[C@@H]1N=CC=C[C@H]1Cl  62.1  22.4
CCc1ccccn1.Cl>>CCC1(Cl)CC=CC=N1  46.4  14.1
Brc1ccccn1.CNC>>CN(C)C1C=NC(Br)=CC1  62.5  14.7
BO.FC(F)(F)c1ccccn1>>OBC1C=CCN=C1C(F)(F)F  39.6  -1.5